Computed reactant, transition state and product (gas phase, no zero-point energy; ±0.019 eV)

CC(=O)C(O)S → CC(O)(S)C=O

Reactant (Å):
C -1.05 0.19 0.19
O -1.59 1.34 0.72
C 0.43 0.38 -0.12
O 1.00 1.32 0.39
C 1.12 -0.60 -1.02
S -1.17 -1.28 1.28
H -1.59 -0.11 -0.71
H -0.84 1.87 1.02
H 2.01 -0.99 -0.52
H 0.47 -1.43 -1.29
H 1.44 -0.07 -1.92
H -0.33 -0.81 2.21

Transition state (Å), 1.25 eV above it:
C -1.17 0.36 0.09
O -1.43 1.42 0.75
C 0.29 0.22 -0.08
O 0.87 1.17 0.54
C 1.02 -0.63 -1.05
S -0.73 -1.35 1.29
H -1.87 -0.08 -0.61
H -0.12 1.65 0.89
H 1.91 -1.05 -0.60
H 0.38 -1.43 -1.42
H 1.32 0.00 -1.89
H -0.58 -0.51 2.33

Product (Å), at 0.13 eV:
C -1.21 0.53 -0.07
O -1.54 1.63 0.32
C 0.17 -0.01 0.20
O 0.98 0.98 0.73
C 0.80 -0.61 -1.04
S -0.12 -1.41 1.37
H -1.90 -0.13 -0.61
H 0.38 1.70 0.98
H 1.78 -1.01 -0.79
H 0.19 -1.41 -1.45
H 0.93 0.17 -1.79
H -0.57 -0.65 2.37

Changing bonds at start, saddle and product (Å; atoms numbered as listed): C1–S6 1.83, 2.14, 2.66; O2–H8 0.97, 1.34, 2.03; C3–S6 2.69, 2.32, 1.84; O4–H8 2.03, 1.15, 0.97